Computed reactions, easiest found (electronic energies, gas phase; relative to the pair in contact; products in contact; machine-learned potential)

{"reactant": "C=C[O-].CC(=O)c1ccco1", "reactions_kj_mol": [{"product": "C=C([O-])c1ccco1.C=CO", "barrier": 48, "reaction_energy": 29, "error": 2, "type": "hydrogen transfer between molecules"}, {"product": "[CH-]=C(O/C=C/OC=C)C(C)=O", "barrier": 373, "reaction_energy": 276, "error": 2}]}

* * *

{"reactant": "C#Cc1ccco1.C=C[O-]", "reactions_kj_mol": [{"product": "C=CO.[C-]#Cc1ccco1", "barrier": 17, "reaction_energy": 11, "error": 2, "type": "hydrogen transfer between molecules"}, {"product": "C=CO/C=[C-]\\c1ccco1", "barrier": 70, "reaction_energy": 46, "error": 2, "type": "addition"}, {"product": "[CH-]=C(OC=C)c1ccco1", "barrier": 75, "reaction_energy": 65, "error": 2, "type": "addition"}, {"product": "C#C/C([O-])=C/C=C/OC=C", "barrier": 178, "reaction_energy": 22, "error": 2}, {"product": "C=COc1ccco1.[C-]#C", "barrier": 246, "reaction_energy": 165, "error": 2, "type": "substitution at carbon"}]}

* * *

{"reactant": "C=C[O-].ClCc1ccco1", "reactions_kj_mol": [{"product": "C=COCc1ccco1.[Cl-]", "barrier": 58, "reaction_energy": -83, "error": 3, "type": "substitution at carbon"}, {"product": "C=C1C=CC(CC=O)O1.[Cl-]", "barrier": 101, "reaction_energy": -116, "error": 3}, {"product": "C=CO/C=C/C=C(\\[O-])CCl", "barrier": 188, "reaction_energy": 19, "error": 3}]}

* * *

{"reactant": "CC#[O+].CS(=O)(=O)c1ccco1", "reactions_kj_mol": [{"product": "CC(=O)[O+]=S(C)(=O)c1ccco1", "barrier": 2, "reaction_energy": -13, "error": 4, "type": "addition"}]}

* * *

{"reactant": "CC#[O+].FC(F)(F)Oc1ccco1", "reactions_kj_mol": [{"product": "C=C=O.FC(F)(F)/[O+]=C1\\CC=CO1", "barrier": 86, "reaction_energy": 41, "error": 4, "type": "hydrogen transfer between molecules"}]}

* * *

{"reactant": "CC#[O+].OB(O)c1ccco1", "reactions_kj_mol": [{"product": "CC(=[OH+])OB(O)c1ccco1", "barrier": 139, "reaction_energy": -84, "error": 3, "type": "addition"}]}